Easiest reactions found, calculated (electronic energies, gas phase; products apart; machine-learned potential, ±0.02 eV)

Start: CC(C)(N)C(F)S

| product | barrier (eV) | reaction energy (eV) | kind |
|---|---|---|---|
| CC(C)(N)C=S.F | 1.95 | 0.50 | loss of hydrogen fluoride |
| CC(C)([NH3+])[C-](F)S | 2.84 | 2.62 | [1,3] hydrogen shift |
| CC(C)(S)C(N)F | 3.12 | -0.29 |  |
| C=C(C)C(F)S.N | 3.17 | 0.78 | loss of ammonia |
| CC(C)N.FC=S | 3.20 | 1.01 |  |
| CC(=N)C(C)F.S | 3.52 | 0.60 | loss of hydrogen sulfide |